Calculated reaction path (gas phase, electronic energies; machine-learned potential, ±0.6 kcal/mol)

C=NC(=C=O)N1CC1 → O=C1CN=C1N1CC1 (ring closure (ring of 4))

14
reactant, positions in Å
C 0.63 -0.21 -2.33
N 0.51 0.09 -1.10
C -0.44 -0.49 -0.26
C -1.33 -1.38 -0.70
O -2.06 -2.14 -1.17
N -0.52 -0.15 1.12
C 0.75 0.15 1.78
C -0.22 1.23 1.47
H -0.00 -0.94 -2.85
H 1.40 0.29 -2.91
H 1.64 0.12 1.17
H 0.83 -0.22 2.79
H 0.04 1.90 0.65
H -0.85 1.65 2.25

14
transition state, 20.2 kcal/mol above the reactant
C -0.31 0.22 -2.50
N 0.20 0.60 -1.31
C -0.20 -0.23 -0.38
C -0.52 -1.48 -1.04
O -0.26 -2.62 -1.02
N -0.48 0.04 0.95
C 0.55 -0.28 1.94
C 0.25 1.13 1.58
H -1.38 0.09 -2.59
H 0.26 0.41 -3.40
H 1.47 -0.70 1.57
H 0.17 -0.70 2.86
H 0.96 1.66 0.97
H -0.35 1.73 2.26

14
product, -14.3 kcal/mol relative to the reactant
C -0.36 -0.13 -2.36
N -0.24 0.88 -1.25
C -0.39 -0.01 -0.32
C -0.52 -1.19 -1.25
O -0.63 -2.38 -1.16
N -0.49 0.14 1.04
C 0.64 -0.30 1.86
C 0.36 1.15 1.67
H -1.25 0.02 -2.97
H 0.53 -0.21 -2.97
H 1.49 -0.72 1.34
H 0.36 -0.78 2.79
H 1.00 1.71 1.01
H -0.12 1.71 2.46

Bond lengths, start to saddle to product (Å; atoms in order): C1–C4 2.80, 2.25, 1.54